Calculated barriers (gas phase, electronic energies; relative to separate molecules; closed-shell steps only)

Reactions of OC1BC(=C2CC2)CSC1

| product | barrier (kcal/mol) |
|---|---|
| O[BH-]1C(=C2CC2)C[S+]2CC12 | 21.6 ± 0.7 |
| C=C1C[C@@]12B[C@@H](O)CSC2 | 39.9 ± 2.1 |

* * *

Reactions of C=C(C)/C(C=O)=C(/C)OC

| product | barrier (kcal/mol) |
|---|---|
| C=C(C)/C(=C/O)C1(C)CO1 | 58.4 ± 0.5 |

* * *

Reactions of CCC1(S)OCCC1=S

| product | barrier (kcal/mol) |
|---|---|
| CCC(=S)C(=S)CCO | 37.3 ± 0.6 |
| C=C.SC1=C(S)OCC1 | 49.5 ± 0.6 |
| CCC1(S)OCC=C1S | 64.8 ± 0.6 |
| CCC1(S)[OH+]CC=C1[S-] | 68.8 ± 0.6 |
| CCC(=O)C(=S)CCS | 69.7 ± 0.7 |
| CC.S=C1CCOC1=S | 82.6 ± 0.6 |
| CC1(CS)OCCC1=S | 85.1 ± 0.7 |

* * *

Reactions of CC1=N[C@@H]2CC[C@]12C(C)C

| product | barrier (kcal/mol) |
|---|---|
| CC1=C(C(C)C)CCC=N1 | 40.9 ± 2.1 |

* * *

Reactions of CN(O)C(=N)F.NC#CC(N)F

| product | barrier (kcal/mol) |
|---|---|
| C[NH+]([O-])C(=N)F.N=C=CC(N)F | 32.8 ± 0.8 |
| CN(O/C(N)=C/C(N)F)C(=N)F | 38.5 ± 0.8 |

* * *

Reactions of CC/C=C(\CC)C(Cl)CC

| product | barrier (kcal/mol) |
|---|---|
| C/C=C/C(=C/CC)CC.Cl | 47.5 ± 0.7 |
| C=C.CCC/C(=C/Cl)CC | 61.4 ± 0.7 |
| CCC[C@@]1(CC)[C@H](C)[C@H]1Cl | 76.9 ± 0.8 |
| CC[C@@H]1[C@@H](C)[C@H]1[C@H](Cl)CC | 79.2 ± 2.1 |
| C.C=C/C(=C\C)C(Cl)CC | 80.3 ± 2.1 |